Easiest reactions found, calculated (gas phase, no zero-point energy; reactants and products apart; closed-shell steps only; machine-learned potential)

reaction, barrier, reaction energy (eV)
CC[SiH2]O.COCCO >> CC.COCCO[SiH2]O  1.80 ± 0.03  -1.32 ± 0.03
CC[SiH2]O.COCCO >> C.CC[SiH](O)OCCO  2.76 ± 0.03  -2.06 ± 0.03
CC[SiH2]O.COCCO >> CC[SiH](O)COCCO.[H][H]  3.19 ± 0.03  0.24 ± 0.03
CC[SiH2]O.COCCO >> CC[Si@H](O)[C@@H](CO)OC.[H][H]  3.33 ± 0.03  0.31 ± 0.03
CC[SiH2]O.COCCO >> CCCCOC.O.O=[SiH2]  4.09 ± 0.03  1.44 ± 0.03
C[C@H]1OC[C@@](C)(N)O1 >> CC(=N)COC(C)O  2.20 ± 0.02  0.38 ± 0.02
C[C@H]1OC[C@@](C)(N)O1 >> C=COC(C)(N)CO  2.90 ± 0.02  0.78 ± 0.02
C[C@H]1OC[C@@](C)(N)O1 >> C=COCC(C)(N)O  3.03 ± 0.02  0.72 ± 0.02
C[C@H]1OC[C@@](C)(N)O1 >> C[C@H]1O[CH-][C@@](C)([NH3+])O1  3.20 ± 0.02  3.06 ± 0.02
C[C@H]1OC[C@@](C)(N)O1 >> COC(C)OC(C)=N  4.24 ± 0.02  0.34 ± 0.02
N=C([SiH3])/C=C(\N)S >> N=C(S)/C=C(\N)[SiH3]  0.27 ± 0.02  -0.20 ± 0.02
N=C([SiH3])/C=C(\N)S >> N=C([SiH3])/C=C(\[NH3+])[S-]  1.55 ± 0.02  0.54 ± 0.02
N=C([SiH3])/C=C(\N)S >> N=C=CC(=N)[SiH3].S  3.11 ± 0.02  1.45 ± 0.02
NCCC(O)=C=O >> N[C@H]1C[C@]1(O)C=O  1.78 ± 0.03  -0.21 ± 0.02
NCCC(O)=C=O >> C=C(O)C=O.C=N  2.41 ± 0.02  0.31 ± 0.02
NCCC(O)=C=O >> NC/C=C(\O)C=O  2.77 ± 0.02  -0.69 ± 0.02
NCCC(O)=C=O >> NCCC=O.[C-]#[O+]  2.81 ± 0.02  -0.71 ± 0.02
NCCC(O)=C=O >> NC1CC(O)=C1O  3.66 ± 0.02  0.05 ± 0.02
CC1=C[SiH2]1.OC12CN1[SiH2]2 >> CC1=C[SiH2]N2[SiH2]C2(O)C1  1.27 ± 0.03  -4.22 ± 0.03
CC1=C[SiH2]1.OC12CN1[SiH2]2 >> C[C@H]1[SiH2][C@@H]1O[C@]12CN1[SiH2]2  2.27 ± 0.03  -0.52 ± 0.03
CC(N)/C(N)=C(\O)F >> C.N/C=C(\N)C(=O)F  2.27 ± 0.02  -0.54 ± 0.02
CC(N)/C(N)=C(\O)F >> CC(N)C(N)=C=O.F  2.38 ± 0.02  0.70 ± 0.02
CC(N)/C(N)=C(\O)F >> C=C/C(N)=C(\O)F.N  3.21 ± 0.02  0.74 ± 0.02
C/N=N/C=O.O[C@H]1CC[C@@H]1F >> C[NH+](/N=C\[O-])C1(O)CCC1F  1.27 ± 0.09  -1.05 ± 0.03
C/N=N/C=O.O[C@H]1CC[C@@H]1F >> CN(/N=C\O)[C@]1(F)CC[C@@H]1O  2.45 ± 0.03  -1.14 ± 0.03
COCCC(O)ON >> COCCC=O.NO  2.21 ± 0.02  0.74 ± 0.02
COCCC(O)ON >> COC/C=C\ON.O  2.92 ± 0.02  1.02 ± 0.02
COCCC(O)ON >> COC/C=C\O.NO  3.02 ± 0.03  0.98 ± 0.02